Lowest calculated barriers found (gas phase, electronic energies; relative to separate molecules; products apart, ions in contact; from a machine-learned potential)

Reactant: O[C@H]1C2=C(OC2)[C@@]1(F)OF
Product: O=C(F)C1=[O+]C/C1=C\O.[F-]
Reaction energy: -51.4 ± 2.1 kcal/mol
Barrier: 9.7 ± 0.7 kcal/mol

Reactant: O[C@H]1C2=C(OC2)[C@@]1(F)OF
Product: O/C=C1\COC12OC2(F)F
Reaction energy: -120.6 ± 0.7 kcal/mol
Barrier: 17.6 ± 0.7 kcal/mol

Reactant: O[C@H]1C2=C(OC2)[C@@]1(F)OF
Product: C=C1C(=O)[C@@](F)(OF)[C@H]1O
Reaction energy: -61.8 ± 0.7 kcal/mol
Barrier: 17.7 ± 0.7 kcal/mol

Reactant: O[C@H]1C2=C(OC2)[C@@]1(F)OF
Product: OC1C2=C(OC2)OC1(F)F
Reaction energy: -119.2 ± 0.7 kcal/mol
Barrier: 20.6 ± 0.7 kcal/mol

Reactant: O[C@H]1C2=C(OC2)[C@@]1(F)OF
Product: O=C(F)C(O)C1=C=[O+]C1.[F-]
Reaction energy: -9.1 ± 2.1 kcal/mol
Barrier: 35.6 ± 2.1 kcal/mol


Reactant: C=C(O)PCO.N=C=C=CC=O
Product: CC(O)(PCO)/C(C#N)=C/C=O
Reaction energy: -63.7 ± 0.8 kcal/mol
Barrier: 19.9 ± 0.8 kcal/mol

Reactant: C=C(O)PCO.N=C=C=CC=O
Product: N=C(/C=C\C=O)CC(=O)PCO
Reaction energy: -50.9 ± 0.8 kcal/mol
Barrier: 23.2 ± 0.8 kcal/mol

Reactant: C=C(O)PCO.N=C=C=CC=O
Product: CC(O)(OC=C=C=C=N)PCO
Reaction energy: +0.9 ± 0.8 kcal/mol
Barrier: 38.9 ± 0.8 kcal/mol


Reactant: C=C(C)C(C)Br.NNC(N)=S
Product: CC(Br)C(C)(C)SC(=N)NN
Reaction energy: -6.4 ± 0.8 kcal/mol
Barrier: 31.6 ± 0.8 kcal/mol

Reactant: C=C(C)C(C)Br.NNC(N)=S
Product: C=C(C[C@](N)(S)NN)[C@@H](C)Br
Reaction energy: +8.3 ± 0.8 kcal/mol
Barrier: 45.0 ± 0.8 kcal/mol

Reactant: C=C(C)C(C)Br.NNC(N)=S
Product: CC(Br)C(C)(C)N(N)C(N)=S
Reaction energy: -12.1 ± 0.8 kcal/mol
Barrier: 58.7 ± 0.8 kcal/mol

Reactant: C=C(C)C(C)Br.NNC(N)=S
Product: C[C@@H](Br)[C@H](C)CNNC(N)=S
Reaction energy: -19.0 ± 0.8 kcal/mol
Barrier: 77.6 ± 0.8 kcal/mol


Reactant: CC(C)NC(C)(F)Cl
Product: C/C(F)=N/C(C)C.Cl
Reaction energy: +9.4 ± 0.6 kcal/mol
Barrier: 19.3 ± 0.6 kcal/mol

Reactant: CC(C)NC(C)(F)Cl
Product: C/C(Cl)=N/C(C)C.F
Reaction energy: +7.5 ± 0.6 kcal/mol
Barrier: 41.5 ± 0.6 kcal/mol

Reactant: CC(C)NC(C)(F)Cl
Product: C=C(Cl)NC(C)C.F
Reaction energy: +18.6 ± 0.6 kcal/mol
Barrier: 44.7 ± 0.6 kcal/mol

Reactant: CC(C)NC(C)(F)Cl
Product: C/C(Cl)=N\C(C)C.F
Reaction energy: +12.6 ± 0.6 kcal/mol
Barrier: 46.7 ± 0.6 kcal/mol

Reactant: CC(C)NC(C)(F)Cl
Product: C=CC.CC(N)(F)Cl
Reaction energy: +19.9 ± 0.6 kcal/mol
Barrier: 80.0 ± 0.6 kcal/mol